[1,5] shift of a group: 12 computed examples (electronic energies, gas phase; closed-shell steps only)

(barrier, reaction energy; eV)
- CC(=O)C[CH+][C@@H]1C[C@H]1C → CC1=[O+]C(C)CC=CC1: 0.50 ± 0.02, -0.92 ± 0.02
- C/C=C1\C=C=NC1 → CC1C/C1=C\C#N: 0.77 ± 0.09, -1.97 ± 0.09
- CC(=O)C[CH+][C@@H]1C[C@H]1C → CC1=[O+]CC(C)C=CC1: 0.89 ± 0.02, -0.75 ± 0.02
- N=CSC1=C(C=S)OCN1 → N=CS/C=C1/OCNC1=S: 1.19 ± 0.03, -0.61 ± 0.03
- N#CC1=N[C@@H]2O[C@@H]2[C@H](Cl)C=N1 → N#CC1=N[C@H]2O[C@@H](C=N1)[C@@H]2Cl: 1.23 ± 0.03, +0.11 ± 0.03
- N#CC1=N[C@@H]2O[C@@H]2[C@H](Cl)C=N1 → N#CC1=N[C@@H]2[C@@H](Cl)[C@@H]2OC=N1: 1.45 ± 0.03, +0.04 ± 0.03
- C=C1C=C(Br)OC1NO → O=C(Br)/C=C1/CC1NO: 1.46 ± 0.03, +0.56 ± 0.03
- C/C=N/C(C#CF)=N/COC → C=NC(=C=C(F)OC)/N=C/C: 1.55 ± 0.03, -0.61 ± 0.03
- C=CC1(N=C=O)C=CC=CC1 → C=CC1C=CC=C(N=C=O)C1: 1.99 ± 0.03, -0.12 ± 0.03
- C=CC1(C)CN=NC(F)=N1 → C=CN1CC(C)=NC(F)=N1: 2.18 ± 0.03, -0.49 ± 0.03
- N=CSC1=C(C=S)OCN1 → N=CSC(=N)C1=CSCO1: 2.25 ± 0.03, -0.10 ± 0.03
- CC1=NOC(=S)C1=O → C/C(N=O)=C1\OC1=S: 3.06 ± 0.09, +2.66 ± 0.03